Computed activation energies (gas phase, electronic energies; machine-learned potential)

**C1=C2OC2CSC1**
  [O-]C1=CC[S+]2CC12   activation energy 38 ± 2 kJ/mol

**C[C@@]1(NCCCl)C[C@H]1[SiH3]**
  C/C(CC[SiH3])=N\CCCl   activation energy 210 ± 9 kJ/mol
  C/C(=N\CCCl)C(C)[SiH3]   activation energy 254 ± 3 kJ/mol
  C=CN[C@]1(C)C[C@H]1[SiH3].Cl   activation energy 256 ± 3 kJ/mol
  C[C@@]1([NH2+]C[CH-]Cl)C[C@H]1[SiH3]   activation energy 274 ± 3 kJ/mol
  CC(C)(C=[SiH2])NCCCl   activation energy 325 ± 9 kJ/mol
  C=N[C@]1(C)C[C@H]1[SiH3].CCl   activation energy 356 ± 9 kJ/mol

**CC(C)OC(=O)CN(C)C**
  C=CC.CN(C)CC(=O)O   activation energy 217 ± 3 kJ/mol
  C=C(O)OC(C)C.C=NC   activation energy 295 ± 3 kJ/mol
  CC(C)O/C(O)=C\N(C)C   activation energy 306 ± 3 kJ/mol
  CC(C)=O.CN(C)CC=O   activation energy 316 ± 3 kJ/mol